Computed reactions, easiest found (gas phase, electronic energies; reactants and products apart; closed-shell steps only)

Start: CCCC(=C=O)C#CC=N
- CCCC1=C=C=CNC1=O: energy change +3.3 ± 0.7 kcal/mol   Ea = 56.8 ± 0.7 kcal/mol
- CCCC1=C(O)C1=C=C=N: energy change +37.8 ± 0.7 kcal/mol   Ea = 68.9 ± 0.7 kcal/mol
- CC/C=C1/C(=O)/C1=C\C=N: energy change +16.3 ± 0.7 kcal/mol   Ea = 77.0 ± 0.7 kcal/mol
Start: CC(=N)N
- C=C(N)N: energy change +9.5 ± 0.3 kcal/mol   Ea = 65.2 ± 0.3 kcal/mol
- CC#N.N: energy change +8.2 ± 0.3 kcal/mol   Ea = 66.8 ± 0.3 kcal/mol
- C=C([NH-])[NH3+]: energy change +53.1 ± 0.3 kcal/mol   Ea = 76.5 ± 0.3 kcal/mol
- C=C=N.N: energy change +36.1 ± 0.3 kcal/mol   Ea = 81.0 ± 0.3 kcal/mol
- C.N=C=N: energy change +20.1 ± 0.3 kcal/mol   Ea = 97.3 ± 0.3 kcal/mol
- C/N=C/N: energy change +10.5 ± 0.3 kcal/mol   Ea = 105.7 ± 2.0 kcal/mol
- C.N#CN: energy change +16.6 ± 0.3 kcal/mol   Ea = 105.8 ± 0.3 kcal/mol
Start: CSNC1C=C1.NC#CC=S
- CSN[C@H]1[C@@H]2SC=C=C(N)[C@H]12: energy change -52.5 ± 0.8 kcal/mol   Ea = 12.4 ± 0.8 kcal/mol
- CSN[C@H]1C[C@H]1C(=C=N)C=S: energy change -65.7 ± 0.8 kcal/mol   Ea = 13.2 ± 0.8 kcal/mol
- CSNC1(C(N)=C=CS)C=C1: energy change -26.7 ± 0.8 kcal/mol   Ea = 45.9 ± 0.8 kcal/mol
Start: CC(=O)O.CP(C)CC=N
- CC(=O)OC(N)CP(C)C: energy change -16.7 ± 0.7 kcal/mol   Ea = 6.0 ± 0.7 kcal/mol
- C=C(O)OC(N)CP(C)C: energy change +11.3 ± 0.7 kcal/mol   Ea = 34.1 ± 0.7 kcal/mol
- CC(=O)/N=C/CP(C)C.O: energy change +4.6 ± 0.7 kcal/mol   Ea = 45.5 ± 0.7 kcal/mol
- CP(CC=N)CC(C)(O)O: energy change +4.3 ± 0.7 kcal/mol   Ea = 81.8 ± 0.7 kcal/mol
Start: C=C1CSNO1.C[C@@]12C[C@@]1(N)C2
- C[C@]1(N[C@@]23C[C@@]2(C)C3)CSNO1: energy change -28.9 ± 0.8 kcal/mol   Ea = 46.9 ± 0.9 kcal/mol
- C[C@]1(N[C@@]23C[C@]2(C)C3)CSNO1: energy change -25.1 ± 0.8 kcal/mol   Ea = 54.4 ± 0.8 kcal/mol
- C[C@]1(C[C@@]23C[C@@]2(N)C3)CSNO1: energy change -25.4 ± 0.8 kcal/mol   Ea = 89.9 ± 0.9 kcal/mol
Start: N[Si@]12CCSN[C@H]1N2
- N[Si]1(N)C=NSCC1: energy change -33.8 ± 0.6 kcal/mol   Ea = 47.1 ± 0.6 kcal/mol
- NSCC[Si]1(N)C=N1: energy change +15.0 ± 0.6 kcal/mol   Ea = 54.0 ± 0.6 kcal/mol
- N=[Si]1CCSNCN1: energy change +1.1 ± 0.6 kcal/mol   Ea = 65.0 ± 0.6 kcal/mol